Computed barriers for different R in [R]C(C)=C=O with silane (addition) (gas phase, electronic energies; relative to separate molecules; lowest routes found)

R = methyl: CC(C)=C=O.[SiH4] → CC(C)=CO[SiH3]

barrier, kcal/mol
CC(=C=O)OC(F)(F)F.[SiH4] → C/C(=C\O[SiH3])OC(F)(F)F: 21.9 ± 0.7
CC#CC(C)=C=O.[SiH4] → CC#C/C(C)=C/O[SiH3]: 24.4 ± 0.6
CC(=C=O)CC#N.[SiH4] → C/C(=C\O[SiH3])CC#N: 26.8 ± 0.6
COc1ccc(C(C)=C=O)cc1.[SiH4] → COc1ccc(/C(C)=C/O[SiH3])cc1: 27.0 ± 0.9
COC(=O)C(C)=C=O.[SiH4] → COC(=O)/C(C)=C/O[SiH3]: 27.1 ± 0.6
CC(C)=C=O.[SiH4] → CC(C)=CO[SiH3]: 27.6 ± 0.4
CC(=C=O)B(O)O.[SiH4] → C/C(=C\O[SiH3])B(O)O: 31.1 ± 0.6